Calculated reactions, lowest barriers found (gas phase, no zero-point energy; products apart; closed-shell steps only)

From CC/N=C(/CC)C(C)F
* C=C/C(CC)=N\CC.F, activation energy 2.69 ± 0.03 eV   ΔE 0.56 ± 0.03 eV  (loss of hydrogen fluoride)
* C=C.CCC(=N)C(C)F, activation energy 3.02 ± 0.03 eV   ΔE 0.86 ± 0.03 eV  (loss of ethylene)
* C=C.CC/N=C/C(C)F, activation energy 3.57 ± 0.09 eV   ΔE 1.15 ± 0.03 eV  (loss of ethylene)
* C.C/C=N/C(=C\F)CC, activation energy 3.77 ± 0.03 eV   ΔE 0.86 ± 0.03 eV  (loss of methane)

From NCC[SiH]1CCCCC1=C=O
* O=C1NCC[Si@H]2CCCC[C@H]12, activation energy 2.03 ± 0.03 eV   ΔE -1.11 ± 0.03 eV
* C=C[SiH]1CCCCC1=C=O.N, activation energy 2.82 ± 0.03 eV   ΔE 0.67 ± 0.03 eV  (loss of ammonia)
* NCC[Si@H]1CCC[C@H]2C(=O)[C@H]21, activation energy 3.20 ± 0.03 eV   ΔE 0.97 ± 0.03 eV
* NCC[SiH2]CCCC=C=C=O, activation energy 3.74 ± 0.03 eV   ΔE 2.20 ± 0.03 eV
* C=N.C[SiH]1CCCCC1=C=O, activation energy 4.41 ± 0.03 eV   ΔE 0.86 ± 0.03 eV

From CN[C@H]([SiH2]NO)[C@@](C)(N)CS
* C=S.CN[C@H]([SiH2]NO)[C@@H](C)N, activation energy 3.28 ± 0.03 eV   ΔE 1.22 ± 0.03 eV
* C/C(N)=C/S.CNC[SiH2]NO, activation energy 3.65 ± 0.03 eV   ΔE 0.69 ± 0.03 eV
* CNC([SiH2]NO)C(C)=N.CS, activation energy 4.12 ± 0.03 eV   ΔE 0.70 ± 0.03 eV  (loss of methanethiol)
* C/N=C/[SiH2]NO.CC(N)CS, activation energy 4.46 ± 0.03 eV   ΔE 0.75 ± 0.03 eV

From CC(C)(C)N(CN)N[SiH3]
* CC(C)(C)N1CN[SiH2]N1.[H][H], activation energy 2.11 ± 0.03 eV   ΔE 0.17 ± 0.03 eV  (loss of hydrogen)
* C=N.CC(C)(C)NN[SiH3], activation energy 2.66 ± 0.03 eV   ΔE 0.84 ± 0.03 eV
* CC(C)(C)/N=C\N.N[SiH3], activation energy 3.26 ± 0.09 eV   ΔE -0.72 ± 0.03 eV
* CC(C)(C)/N=N/[SiH3].[CH2-][NH3+], activation energy 3.57 ± 0.03 eV   ΔE 3.80 ± 0.03 eV